Isomers, calculated energies in kcal/mol (gas phase, no zero-point energy; best shapes found; ±0.6 kcal/mol)

C[C@H](C=O)[Si@H](O)SCF < CC[Si](O)(C=O)SCF < C[C@@H](SCF)[Si@@H](O)C=O < CC(SCF)/[Si](O)=C\O
0.0, 1.6, 27.0, 60.0

C=NC(S)C(N)=O < C=NC(S)/C=[NH+]/[O-] < C=N[C@@H](S)[C@H]1NO1 < C=[NH+][C@@H]([S-])[C@H]1NO1
0.0, 64.5, 70.9, 89.0